Retro-[4+2] cycloaddition, calculated barrier (gas phase, electronic energies; closed-shell steps only; ±0.6 kcal/mol)

(barrier; kcal/mol)
CC1=C=NCC(Cl)S1 → C=CCl.CC(=S)C#N: 21.4
CC1C=C=COC1 → C#C/C=C\C.C=O: 37.5
OC1C=C=NC=C1 → C#C.N#C/C=C\O: 39.2
CC1=C=CP(O)C(CN)C1 → C#CC(=C)C.NC/C=P/O: 45.5
CC1=C=CP(O)C(CN)C1 → C=CCN.CC#C/C=P\O: 46.5
C=CC1=NCCSC1CC → C=C/C(=C\CC)N=C.C=S: 51.4
C=CC1=NCCSC1CC → C=C/C(=C/CC)N=C.C=S: 56.6
CC1CNC(F)=C=C1O → C/C=C(\O)C#CF.C=N: 58.6
CC1CNC(F)=C=C1O → C=CC.N=C(F)C#CO: 58.9
BrC1=C=CC=CS1 → C#C.C#CC(=S)Br: 65.9
FC1=NNCC(=S)S1 → C=C=S.N=NC(F)=S: 67.6
CC1=C(O)/C(=C\O)NCC1 → C=C(C)C(O)=C=CO.C=N: 74.3